Isomers by computed energy, eV (gas phase, no zero-point energy; best shapes found)

CC[C@H]1CN2O[C@@H]1CS2 < CC[C@H]1CN2O[C@H]1CS2 < CCC1C=CSN(O)C1 < CCC(/C=C\S)CN=O < CCC(CC=S)CN=O
0.00, 0.05 ± 0.03, 0.39 ± 0.03, 0.95 ± 0.03, 0.98 ± 0.03

C[SiH2]CC(=O)OPCS < C[SiH2]CC(=O)SCPO < C=C(O[SiH2]C)OPCS < C[SiH2]CC1(O)OPCS1 < C[SiH2]/C=C(\O)OPCS
0.00, 0.06 ± 0.03, 0.17 ± 0.03, 0.22 ± 0.03, 1.01 ± 0.03

C/C=N/SN=C=O < O=C=NSN1CC1 < C=[N+]1CC([O-])=NS1 < N#COCCN=S
0.00, 0.79 ± 0.02, 1.26 ± 0.02, 1.72 ± 0.09

C=C(C)C(C)(OC)OC=O < CO/C(C)=C(\C)COC=O < C=C(COCOC)C(C)=O < C=C1COCOC1(C)OC
0.00, 0.08 ± 0.02, 0.62 ± 0.02, 0.65 ± 0.02

Cc1ccc(C)c(O)c1 < CC1=CC(=O)C(C)=CC1 < C=C/C(C)=C(/O)C#CC < CC1=C=C(O)C(C)=CC1
0.00, 0.59 ± 0.02, 2.70 ± 0.02, 3.03 ± 0.02

C=CC1=NOC(O)B1N < C=C/C(=N/O)B(N)C=O < C=CC(N=O)B(N)C=O < C=C[C@]1(N=O)B(N)[C@H]1O < NB1C2=CCOC1N2O
0.00, 0.29 ± 0.03, 1.11 ± 0.03, 2.28 ± 0.03, 3.48 ± 0.03